Computed reactant, transition state and product (electronic energies, gas phase; ±2 kJ/mol)

C=[N+]([O-])[O-].C[Si](C)(C)CC=N → C[N+](=O)[O-].C[Si](C)(C)/C=C\[NH-] (hydrogen transfer between molecules)

Start (Å)
C 0.62 2.38 0.11
C -0.37 1.33 0.51
N 1.86 2.41 0.41
Si -0.63 0.06 -0.85
C -1.38 0.93 -2.35
C -1.85 -1.23 -0.26
C 0.98 -0.72 -1.35
H 0.24 3.17 -0.54
H -0.00 0.80 1.40
H -1.34 1.79 0.73
H 2.08 1.62 1.03
H -0.70 1.70 -2.73
H -1.57 0.22 -3.15
H -2.33 1.41 -2.09
H -2.81 -0.78 -0.01
H -1.46 -1.72 0.63
H -2.02 -1.99 -1.02
H 0.82 -1.49 -2.10
H 1.49 -1.17 -0.49
H 1.65 0.03 -1.77
C 0.58 -1.69 2.70
N 1.64 -1.08 2.19
O 1.86 0.16 2.46
O 2.43 -1.70 1.40
H 0.45 -2.73 2.47
H -0.03 -1.13 3.39

Saddle point (Å), 106 kJ/mol above the start
C 0.38 2.30 0.11
C -0.49 1.15 0.36
N 1.62 2.33 -0.26
Si -0.62 -0.17 -0.90
C -1.28 0.42 -2.57
C -1.84 -1.46 -0.27
C 1.02 -1.02 -1.24
H -0.07 3.28 0.29
H 0.06 0.40 1.50
H -1.48 1.46 0.70
H 1.97 1.37 -0.33
H -0.63 1.20 -2.97
H -1.32 -0.39 -3.30
H -2.28 0.84 -2.46
H -2.81 -1.01 -0.07
H -1.48 -1.92 0.65
H -1.99 -2.26 -1.01
H 0.87 -1.92 -1.85
H 1.52 -1.30 -0.32
H 1.69 -0.36 -1.80
C 0.46 -0.39 2.55
N 1.85 -0.23 2.73
O 2.26 0.61 3.55
O 2.63 -0.87 2.00
H 0.26 -1.40 2.22
H -0.07 -0.07 3.43

Product (Å), 46 kJ/mol from the start
C -0.30 2.04 0.32
C -1.15 0.94 0.41
N 0.72 2.31 -0.49
Si -1.18 -0.46 -0.73
C -1.55 -0.01 -2.53
C -2.53 -1.68 -0.21
C 0.42 -1.47 -0.81
H -0.46 2.83 1.07
H 2.07 1.37 1.11
H -1.92 0.99 1.18
H 0.81 1.55 -1.16
H -0.88 0.78 -2.88
H -1.46 -0.87 -3.20
H -2.57 0.38 -2.61
H -3.50 -1.19 -0.17
H -2.32 -2.09 0.78
H -2.60 -2.51 -0.92
H 0.36 -2.25 -1.58
H 0.61 -1.96 0.15
H 1.28 -0.84 -1.03
C 2.03 0.65 1.93
N 3.39 0.49 2.48
O 3.72 1.21 3.42
O 4.13 -0.33 1.96
H 1.70 -0.31 1.55
H 1.39 1.03 2.72

Bond lengths, start to saddle to product (Å; atoms in order): C2-H9 1.09, 1.47, 3.32; H9-C21 2.87, 1.38, 1.09


COC#C/C(C)=N\S → COC=C=C(C)N=S ([1,5] hydrogen shift)

Start (Å)
C 1.67 1.22 -2.23
O 1.63 -0.10 -1.64
C 0.76 -0.21 -0.69
C -0.04 -0.32 0.21
C -1.00 -0.50 1.26
C -1.11 -1.87 1.86
N -1.75 0.43 1.72
S -1.72 2.00 1.14
H 0.70 1.45 -2.67
H 1.93 1.95 -1.48
H 2.44 1.17 -3.00
H -0.16 -2.18 2.28
H -1.87 -1.86 2.63
H -1.38 -2.59 1.09
H -0.77 1.92 0.19

Saddle point (Å), 86 kJ/mol above the start
C 1.36 1.76 -2.10
O 1.40 0.42 -1.59
C 0.54 0.18 -0.61
C 0.18 -0.81 0.13
C -0.79 -0.88 1.18
C -1.08 -2.13 1.93
N -1.42 0.22 1.45
S -1.33 1.69 0.84
H 0.37 1.97 -2.51
H 1.59 2.47 -1.31
H 2.11 1.80 -2.88
H -0.18 -2.49 2.43
H -1.86 -1.94 2.67
H -1.41 -2.92 1.25
H -0.15 1.17 -0.23

Product (Å), 83 kJ/mol from the start
C 1.42 1.70 -2.15
O 1.37 0.40 -1.56
C 0.47 0.29 -0.57
C 0.14 -0.75 0.15
C -0.81 -0.88 1.20
C -1.09 -2.14 1.94
N -1.44 0.22 1.48
S -1.51 1.73 1.03
H 0.47 1.95 -2.61
H 1.68 2.45 -1.40
H 2.20 1.65 -2.90
H -0.18 -2.48 2.45
H -1.87 -1.98 2.67
H -1.39 -2.92 1.24
H -0.11 1.24 -0.29

Changing bonds at start, saddle and product (Å; atoms numbered as listed): S8-H15 1.35, 1.68, 1.99; C3-H15 2.77, 1.27, 1.14


CCSC(O)SC → CCSC=O.CS (loss of methanethiol)

Start (Å)
C 0.88 -1.84 1.97
C 1.02 -0.97 0.73
S 0.07 0.55 0.97
C 0.42 1.34 -0.62
O -0.05 2.66 -0.46
S -0.28 0.52 -2.07
C -2.02 0.48 -1.61
H 1.27 -1.33 2.85
H -0.16 -2.09 2.15
H 1.44 -2.77 1.84
H 0.65 -1.48 -0.15
H 2.07 -0.71 0.56
H 1.50 1.31 -0.79
H -0.06 3.05 -1.34
H -2.38 1.47 -1.38
H -2.17 -0.18 -0.76
H -2.55 0.09 -2.48

Saddle point (Å), 176 kJ/mol above the start
C 0.75 -1.74 2.06
C 1.05 -0.83 0.88
S 0.06 0.69 1.01
C 0.61 1.49 -0.41
O 0.12 2.64 -0.73
S -0.37 0.68 -2.45
C -1.98 0.44 -1.66
H 1.02 -1.26 3.00
H -0.31 -2.00 2.09
H 1.32 -2.66 1.96
H 0.78 -1.30 -0.07
H 2.10 -0.55 0.85
H 1.59 1.16 -0.77
H -0.17 2.20 -1.84
H -2.21 1.28 -1.01
H -1.96 -0.48 -1.07
H -2.75 0.35 -2.43

Product (Å), 10 kJ/mol from the start
C 1.09 -1.85 1.92
C 1.29 -0.69 0.96
S 0.04 0.59 1.30
C 0.49 1.76 0.07
O -0.14 2.76 -0.15
S -0.75 -0.02 -2.48
C -2.26 0.58 -1.68
H 1.18 -1.52 2.95
H 0.10 -2.30 1.79
H 1.84 -2.61 1.73
H 1.16 -1.01 -0.08
H 2.28 -0.25 1.09
H 1.40 1.49 -0.48
H -0.35 1.16 -2.96
H -2.04 1.34 -0.94
H -2.70 -0.29 -1.18
H -2.97 0.96 -2.42

Changing bonds at start, saddle and product (Å; atoms numbered as listed): C4-S6 1.81, 2.40, 3.35; O5-H14 0.96, 1.23, 3.25; S6-H14 2.64, 1.65, 1.34